Lowest calculated barriers found (gas phase, electronic energies; reactants and products apart; closed-shell steps only; machine-learned potential)

**BSC(N)S.C[C@@H]1N[C@H]1C=S**
1. BS[C@@H](N)S[C@H]1S[C@H]1[C@H](C)N; barrier 22 ± 1 kcal/mol, ΔE = -34 ± 1 kcal/mol

---

**C=C=C1OCC1(S)CCC**
1. CC#COCC(=S)CCC; barrier 36 ± 1 kcal/mol, ΔE = 3 ± 1 kcal/mol
2. C=C[C@@]12OC[C@]1(CCC)S2; barrier 37 ± 1 kcal/mol, ΔE = -16 ± 1 kcal/mol

---

**COCC1=CC(OC(C)(C)C)=[NH+]C1=O**
1. COCC1=CC(OCC(C)C)=[NH+]C1=O; barrier 36 ± 1 kcal/mol, ΔE = 5 ± 1 kcal/mol

---

**CO[C@@H](N)[C@](O)(S)Br**
1. Br.COC(N)C(O)=S; barrier 30 ± 1 kcal/mol, ΔE = 6 ± 1 kcal/mol  (loss of hydrogen bromide)
2. CO.NC(Br)C(=O)S; barrier 30 ± 1 kcal/mol, ΔE = 2 ± 1 kcal/mol  (loss of methanol)
3. COC(N)C(=S)Br.O; barrier 39 ± 1 kcal/mol, ΔE = 13 ± 1 kcal/mol  (loss of water)
4. COC(N)C(=O)Br.S; barrier 48 ± 1 kcal/mol, ΔE = 5 ± 1 kcal/mol  (loss of hydrogen sulfide)
5. CO.N=CC(O)(S)Br; barrier 58 ± 1 kcal/mol, ΔE = 18 ± 1 kcal/mol  (loss of methanol)

---

**CC[C@@]12S[C@@H](S[C@H]1S)[C@@H](C)S2**
1. CC[C@]1(C=S)S[C@@H](S)[C@@H](C)S1; barrier 42 ± 1 kcal/mol, ΔE = 18 ± 1 kcal/mol
2. CCC1=C(S)S[C@@H]([C@@H](C)S)S1; barrier 59 ± 2 kcal/mol, ΔE = 10 ± 1 kcal/mol
3. C/C=C1\S[C@H](C)[C@@H](S)S[C@H]1S; barrier 70 ± 1 kcal/mol, ΔE = 18 ± 1 kcal/mol
4. CC[C@@H]1S[C@@H](SC=S)[C@@H](C)S1; barrier 75 ± 1 kcal/mol, ΔE = 12 ± 1 kcal/mol
5. C=C[C@@H]1S[C@@H](S)[C@@](S)(CC)S1; barrier 81 ± 1 kcal/mol, ΔE = 22 ± 1 kcal/mol

---

**C#CN(C)C(F)=S**
1. C#CS/C(F)=N/C; barrier 53 ± 1 kcal/mol, ΔE = 5 ± 1 kcal/mol  ([1,3] shift of a group)
2. C#CF.CN=C=S; barrier 65 ± 1 kcal/mol, ΔE = 25 ± 1 kcal/mol
3. C=[C-][N+](=C)C(F)=S; barrier 71 ± 1 kcal/mol, ΔE = 44 ± 2 kcal/mol  ([1,4] hydrogen shift)

---

**C[C@@H](C=O)C[C@H](Br)C(=O)Cl**
1. C[C@@H]1CC(Br)=C(Cl)O[C@H]1O; barrier 43 ± 1 kcal/mol, ΔE = 8 ± 1 kcal/mol
2. CC1=CO[C@@](O)(Cl)[C@@H](Br)C1; barrier 46 ± 1 kcal/mol, ΔE = 3 ± 1 kcal/mol
3. CC(C=O)CC(Br)=C=O.Cl; barrier 54 ± 1 kcal/mol, ΔE = 33 ± 1 kcal/mol  (loss of hydrogen chloride)
4. Br.CC(C=O)/C=C/C(=O)Cl; barrier 58 ± 1 kcal/mol, ΔE = 18 ± 1 kcal/mol  (loss of hydrogen bromide)
5. CC(C=O)C/C(Br)=C(\O)Cl; barrier 75 ± 1 kcal/mol, ΔE = 14 ± 1 kcal/mol  ([1,3] hydrogen shift)
6. CC(C=O)C/C(Br)=C(/O)Cl; barrier 82 ± 1 kcal/mol, ΔE = 16 ± 1 kcal/mol  ([1,3] hydrogen shift)
7. O=C[C@H]1C[C@H](Br)[C@@](O)(Cl)C1; barrier 86 ± 1 kcal/mol, ΔE = -3 ± 1 kcal/mol

---

**C=CC(=O)N=N**
1. [O-]C1=CC[NH+]=N1; barrier 31 ± 1 kcal/mol, ΔE = 12 ± 2 kcal/mol  (ring closure (ring of 5))
2. N=NC1=CCO1; barrier 55 ± 1 kcal/mol, ΔE = 29 ± 1 kcal/mol  (ring closure (ring of 4))
3. C=C=C(O)N=N; barrier 74 ± 1 kcal/mol, ΔE = 20 ± 1 kcal/mol  ([1,3] hydrogen shift)

---

**CC(C)CC=C=C(N)CS**
1. CC(C)C/C=C/C1(N)CS1; barrier 24 ± 1 kcal/mol, ΔE = -16 ± 1 kcal/mol
2. C=S.CC(C)CCC#CN; barrier 45 ± 1 kcal/mol, ΔE = 33 ± 1 kcal/mol
3. CC(C)CCC1=C(N)CS1; barrier 61 ± 2 kcal/mol, ΔE = -16 ± 1 kcal/mol
4. CC(C)C/C=[C-]/C([NH3+])=C\S; barrier 72 ± 1 kcal/mol, ΔE = 56 ± 1 kcal/mol  ([1,3] hydrogen shift)
5. C#C/C(N)=C/S.CC(C)C; barrier 87 ± 1 kcal/mol, ΔE = 19 ± 1 kcal/mol

---

**C=CSCC#CCO**
1. C=C=C(CO)CC=S; barrier 24 ± 1 kcal/mol, ΔE = -6 ± 1 kcal/mol  ([3,3] sigmatropic shift)
2. C=C=C=CSC=C.O; barrier 71 ± 1 kcal/mol, ΔE = 16 ± 1 kcal/mol  (loss of water)

---

**C=NN(CC)/C(=C\N)CC**
1. C#N.CCN/C(=C\N)CC; barrier 59 ± 1 kcal/mol, ΔE = -10 ± 1 kcal/mol  (loss of hydrogen cyanide)
2. C=C.C=NN/C(=C\N)CC; barrier 77 ± 1 kcal/mol, ΔE = 24 ± 1 kcal/mol  (loss of ethylene)
3. CC[C@@H]1[C@H](N)C=NN1CC; barrier 80 ± 2 kcal/mol, ΔE = -16 ± 1 kcal/mol

---

**C#CC(=O)NS.S[C@@H](Br)[C@@H]1CO1**
1. OC(=C=CS[C@@H](Br)[C@@H]1CO1)NS; barrier 23 ± 1 kcal/mol, ΔE = -6 ± 1 kcal/mol  (addition)
2. O=C(/C=C/S[C@@H](Br)[C@@H]1CO1)NS; barrier 47 ± 1 kcal/mol, ΔE = -43 ± 1 kcal/mol  (addition)
3. C=C(S[C@@H](Br)[C@@H]1CO1)C(=O)NS; barrier 47 ± 2 kcal/mol, ΔE = -42 ± 1 kcal/mol  (addition)
4. O=C(NS)C1[CH-][S+]1C(Br)C1CO1; barrier 60 ± 2 kcal/mol, ΔE = 15 ± 1 kcal/mol